Calculated relative energies of isomers, kcal/mol (gas phase, no zero-point energy; best shapes found; machine-learned potential, ±0.6 kcal/mol)

isomer,energy
O=CC1(F)CCCC1,0
FC1=COCCCC1,20
C=CCC(O)C(=C)F,28
C=CCC/C(F)=C\O,30

isomer,energy
NC1=C(CN=C=O)CSC1,0
C=C1CNC(=O)NC12CS2,1
CC1(CN=C=O)SCC1=N,11
C=C(CN=C=O)C(=N)CS,18
C=C(CN=C=O)C1(N)CS1,19

isomer,energy
O=C(O)O/[N+]([O-])=N/F,0
O=C(O)N(F)[N+](=O)[O-],2
O=[N+]([O-])O/C(O)=N\F,25

isomer,energy
CN1CC[C@@]2(C)CO[C@@]12C,0
CCN(C)/C(C)=C(/C)C=O,8
C=C1COC1(C)N(C)CC,27
C[C@@H]1C[C@@H]2CO[C@@]2(C)N1C,44
C=C(C[O-])/C(C)=[N+](\C)CC,59

isomer,energy
COC(=O)N(S)C(=O)O,0
CO/C(=N\C(=O)O)OS,24
COC1(O)SN1C(=O)O,29

isomer,energy
ClP1CC([SiH2]Br)CO1,0
[SiH3][C@@H]1CP(Cl)O[C@@H]1Br,34
[SiH3][C@@H]1COP(Cl)[C@@H]1Br,36
[SiH3]C1(Br)COP(Cl)C1,37